Isomers, calculated energies in kcal/mol (gas phase, electronic energies; best shapes found; machine-learned potential)

CC(Cl)c1ccco1 < C/C=C1/C=CC(Cl)O1 < C/C=C1\C=CC(Cl)O1 < C/C(Cl)=C1/C=CCO1 < C/C(Cl)=C/C=C\C=O < C=C=CC(=O)C(C)Cl
0.0, 10.5 ± 0.6, 11.7 ± 0.6, 13.4 ± 0.6, 14.0 ± 0.6, 28.0 ± 0.6

---

N#C[CH-]/[NH+]=C\NCS < N#C[CH-]/[NH+]=C/NCS < N=C[C]/N=C\NCS < SCNC1N=C=CN1
0.0, 4.6 ± 0.6, 21.2 ± 0.6, 37.1 ± 0.6

---

N=C1C(=N)C(CS)C1=O < N=C=C1OC(=N)C1CS < N=C1O[C@]2(C=N2)[C@H]1CS < N=CC1=[O+]C(=N)C1C[S-] < N=C1OC(=C=[NH2+])C1C[S-]
0.0, 19.0 ± 0.6, 24.5 ± 0.6, 45.8 ± 2.1, 56.7 ± 0.6

---

CSC1=C(N)CSC1 < C=C1SCC1(N)SC < C#CC(N)(CS)SC
0.0, 20.2 ± 0.6, 41.0 ± 0.6

---

CC#CCCCl < C=C=C(C)CCl < ClCCC1=CC1
0.0, 1.7 ± 0.4, 22.9 ± 0.4

---

C=C=C(CN)C(=O)F < C#C/C(CN)=C(\O)F < OC(F)C1=C=CNC1
0.0, 20.6 ± 0.6, 34.6 ± 0.6

---

C#CCC(CCl)C(F)(F)F < C#CCCC(Cl)C(F)(F)F < C#CCCC(F)C(F)(F)Cl
0.0, 0.2 ± 0.7, 12.2 ± 0.7

---

N#CCc1ccc(F)cc1 < Fc1ccc2c(c1)C=NC2 < [C-]#[N+]Cc1ccc(F)cc1 < C=C1C=CC(F)(C#N)C=C1 < Fc1ccc(C2=NC2)cc1
0.0, 1.0 ± 0.7, 23.6 ± 0.7, 32.2 ± 0.7, 36.1 ± 0.7

---

NC(=O)CC(Cl)CO < N[C@]1(O)C[C@H](Cl)CO1 < N=C(O)CC(Cl)CO < N/C(O)=C\C(Cl)CO
0.0, 11.3 ± 0.6, 14.5 ± 0.6, 23.0 ± 0.6

---

C=CC1=PCC(Cl)O1 < C=CC(=O)P/C=C/Cl < C=C=C1OC(Cl)CP1 < C=C=C=PCC(O)Cl < CC1=C2OC(Cl)CP12
0.0, 14.4 ± 0.6, 22.4 ± 0.6, 32.3 ± 0.6, 45.0 ± 0.6